Calculated start, saddle point and product (gas phase, no zero-point energy; machine-learned potential, ±0.7 kcal/mol)

C[C@@H]1SCN[C@](C)(N)C1=N → C/C=C(\N)C(C)(N)NC=S

23
reactant, positions in Å
C -1.0 2.5 0.2
C -0.7 1.1 0.6
S 0.4 0.9 2.0
C 1.8 0.1 1.1
N 1.4 -1.2 0.6
C 0.2 -1.2 -0.3
C -0.9 -1.9 0.4
N 0.6 -1.9 -1.5
C -0.2 0.3 -0.6
N -0.0 0.7 -1.8
H -1.8 2.6 -0.5
H -0.1 3.0 -0.1
H -1.4 3.1 1.1
H -1.7 0.6 0.9
H 2.1 0.8 0.4
H 2.5 -0.0 1.9
H 2.1 -1.6 0.1
H -1.1 -1.5 1.4
H -1.9 -1.9 -0.2
H -0.6 -3.0 0.5
H 0.8 -1.2 -2.2
H -0.2 -2.4 -1.9
H -0.3 1.7 -1.8

23
transition state, 44.2 kcal/mol above the reactant
C -1.3 2.4 0.2
C -0.9 1.0 0.5
S 0.5 1.0 1.9
C 1.7 0.1 1.0
N 1.4 -1.1 0.6
C 0.1 -1.2 -0.3
C -1.0 -1.9 0.4
N 0.5 -1.9 -1.5
C -0.2 0.3 -0.6
N 0.9 0.9 -1.2
H -2.1 2.5 -0.5
H -0.5 3.0 -0.2
H -1.6 2.9 1.2
H -1.7 0.4 0.9
H 1.7 0.8 -0.3
H 2.8 0.3 1.3
H 2.1 -1.6 0.1
H -1.1 -1.5 1.4
H -1.9 -1.9 -0.1
H -0.7 -3.0 0.5
H 0.9 -1.3 -2.2
H -0.3 -2.4 -1.9
H 0.7 1.9 -1.3

23
product, -2.0 kcal/mol relative to the reactant
C -1.8 2.3 -0.7
C -1.3 0.9 -0.3
S 1.1 0.7 2.7
C 2.0 -0.4 1.8
N 1.6 -1.0 0.6
C 0.3 -1.0 -0.0
C -0.7 -1.7 0.8
N 0.6 -1.7 -1.3
C -0.1 0.5 -0.4
N 1.0 1.1 -1.0
H -2.6 2.2 -1.4
H -1.0 2.9 -1.1
H -2.2 2.8 0.2
H -2.1 0.3 0.2
H 1.8 1.1 -0.5
H 3.0 -0.7 2.1
H 2.2 -1.7 0.3
H -0.9 -1.2 1.7
H -1.7 -1.8 0.3
H -0.4 -2.7 1.0
H 0.9 -1.1 -2.0
H -0.3 -2.1 -1.6
H 0.7 2.1 -1.2

Bond lengths, start to saddle to product (Å; atoms in order): C2-S3 1.83, 1.98, 3.82; C4-H15 1.10, 1.49, 2.70; N10-H15 3.01, 1.21, 1.01